Isomers by computed energy, kcal/mol (gas phase, no zero-point energy; best shapes found; ±0.5 kcal/mol)

C#CCC#CC(=O)OC < COC(=O)C#CC1C=C1 < C#CC=C=C=C(O)OC
0, 16, 24

C=C1CN(C)C1 < C#CN(C)CC < C#CCN(C)C < C[N+]1(C)C=[C-]C1
0, 8, 9, 60